Isomers by computed energy, kcal/mol (gas phase, electronic energies; best shapes found; ±0.6 kcal/mol)

| isomer | energy |
|---|---|
| C/C(C(=O)Br)=C1/CNCCO1 | 0 |
| C=CNCC(=O)/C=C(/Br)OC | 24 |
| C=CNCC(=O)/C=C(\Br)OC | 26 |
| CO/C(Br)=C/C12CN1CCO2 | 44 |
| CO/C(Br)=C\C12CN1CCO2 | 44 |
| COC(Br)=C=C1CNCCO1 | 50 |
| C=NCC(=C=C(Br)OC)[OH+][CH2-] | 153 |

| isomer | energy |
|---|---|
| F[C@]12CC[C@H]1[C@H](CCl)OO2 | 0 |
| C=C/C(F)=C/C(CCl)OO | 16 |
| C=C/C(F)=C\C(CCl)OO | 17 |
| OO[C@@H](CCl)[C@@H]1CC=C1F | 26 |

| isomer | energy |
|---|---|
| COC/C=C(/C)O[SiH3] | 0 |
| C[C@@]1(O)COC[C@@H]1[SiH3] | 5 |
| COCC([SiH3])C(C)=O | 8 |
| COC/C([SiH3])=C(/C)O | 15 |
| COC/C([SiH3])=C(\C)O | 18 |
| C=C(O)C([SiH3])COC | 22 |

| isomer | energy |
|---|---|
| C/C=N/CN1CO[SiH](Br)C1 | 0 |
| C[C@@H]1OCN2CN1[Si@@H](Br)C2 | 9 |
| CC1=NCN(C[SiH2]Br)CO1 | 26 |

| isomer | energy |
|---|---|
| CC1=CCC(C)OC1=S | 0 |
| C=CC[C@@H]1OC(=S)[C@H]1C | 22 |
| CC1=C(S)C[C@H]2C[C@@H]1O2 | 24 |
| C=CCC(O)C(C)=C=S | 33 |
| CC(=C=S)[C@@H]1C[C@H](C)O1 | 38 |

| isomer | energy |
|---|---|
| CC(=O)/C(CN)=C(/C)O | 0 |
| CC(=O)/C(CN)=C(\C)O | 5 |
| C=C(O)/C(CN)=C(/C)O | 20 |

| isomer | energy |
|---|---|
| C=C(N)P1S[C@@]2(C)C[C@@]12Br | 0 |
| C=C(N)/P=C(\Br)CC(C)=S | 11 |
| C/C(N)=P\SC1(C)C=C1Br | 32 |

| isomer | energy |
|---|---|
| C/N=C(/CN)P(Cl)C(C)F | 0 |
| C/N=C(\Cl)P(CN)C(C)F | 10 |
| C/N=C/P(CN)C(F)CCl | 20 |
| C=P(N)(/C(Cl)=N/C)C(C)F | 21 |

| isomer | energy |
|---|---|
| C[C@@H]1C[C@@H](C)[C@H](C)N1 | 0 |
| CC1CCCCCN1 | 5 |
| C/C=N/C(C)CCC | 9 |
| C=CNC(C)CCC | 16 |
| C=CNCC(C)CC | 16 |

| isomer | energy |
|---|---|
| C=CC(=C=S)C#N | 0 |
| N#CC1=CCC1=S | 3 |
| S=C1C2=CCN=C12 | 71 |